Calculated reaction energies (gas phase, no zero-point energy; products apart; closed-shell steps only; from a machine-learned potential, ±2 kJ/mol)

reaction, reaction energy (kJ/mol)
CC1CNC(O)=C1S >> CC1C[NH2+]C([O-])=C1S  72
CC1CNC(O)=C1S >> CC1CNC(=O)C1=S.[H][H]  62
CC1CNC(O)=C1S >> C.OC1=NCC=C1S  29
CC1CNC(O)=C1S >> C[C@@H]1CN=C(O)[C@H]1S  -33
CC1CNC(O)=C1S >> CC1C[N-]C([OH2+])=C1S  295
CC1CNC(O)=C1S >> C[C@@H]1CN=C(O)[C@@H]1S  -31
CC(=O)C1(F)CCN1 >> CC(=O)C1=CCN1.F  98
CC(=O)C1(F)CCN1 >> C=C(NCF)C(C)=O  -35
CC(=O)C1(F)CCN1 >> C=C(O)C1(F)CCN1  41
CC(=O)C1(F)CCN1 >> CC/N=C(\F)C(C)=O  -33
C=COCC(C)(NC)SC >> CSC1(C)COCCCN1  -53
C=COCC(C)(NC)SC >> C=C.C=C(NC)SC.C=O  156
COC(N)(CN)OC >> CO.COC(=N)CN  41
COC(N)(CN)OC >> CO.CO/C(N)=C/N  88
COC(N)(CN)OC >> CN.COC(=O)CN  -20